Computed reactions and barriers (gas phase, electronic energies; products apart)

CO/[C:1](CC=O)=N\[CH2:2][CH2:3]C=[CH2:4] → CO[C:1](CC=O)(N=[CH2:2])[CH2:4]C=[CH2:3] ([3,3] sigmatropic shift): broken C2–C3; formed C1–C4; activation energy 162 ± 3 kJ/mol, ΔE = 35 ± 3 kJ/mol

C=CC[CH2:3]/N=C(/CC=O)[O:1][CH3:2] → C=CC/[CH:3]=N/C(CC=O)=[O:1].[CH4:2] (loss of methane): broken O1–C2, C3–H4; formed C2–H4; activation energy 286 ± 3 kJ/mol, ΔE = -15 ± 3 kJ/mol

CO/C(CC=O)=N\[CH2:1]C[CH:2]=[CH2:3] → CO/C(CC=O)=N\[C@@H:1]1C[C@H:2]1[CH3:3] (rearrangement): broken C1–H4; formed C1–C2, C3–H4; activation energy 337 ± 9 kJ/mol, ΔE = 15 ± 3 kJ/mol